Computed reactions, easiest found (gas phase, electronic energies; reactants and products apart; closed-shell steps only; machine-learned potential)

Reactions of N=NCSC#CCCl

| product | barrier (kJ/mol) | reaction energy (kJ/mol) | kind |
|---|---|---|---|
| C=NNC(=C=S)CCl | 101 ± 2 | -52 ± 2 | [3,3] sigmatropic shift |
| [NH-]NC[S+]=C=C=CCl | 226 ± 2 | 170 ± 9 | [1,6] hydrogen shift |
| C=C=C(Cl)SCN=N | 237 ± 2 | 4 ± 2 | [1,3] shift of a group |
| CSC#CCCl.N#N | 252 ± 9 | -232 ± 2 | loss of nitrogen |

---

Reactions of NC1=C(O)C1OS

| product | barrier (kJ/mol) | reaction energy (kJ/mol) | kind |
|---|---|---|---|
| NC(/C=[O+]\[S-])=C\O | 104 ± 2 | -84 ± 2 |  |
| NC1=CC1=O.OS | 118 ± 2 | -24 ± 2 |  |
| N=C1C=C1O.OS | 125 ± 2 | 56 ± 2 |  |
| N=C=C(O)C=O.S | 169 ± 2 | -134 ± 2 | loss of hydrogen sulfide |
| NC(=C=O)COS | 279 ± 2 | -112 ± 2 |  |

---

Reactions of F[C@H]1CC[C@@H](S)CS1

| product | barrier (kJ/mol) | reaction energy (kJ/mol) | kind |
|---|---|---|---|
| F.SC1CC=CSC1 | 243 ± 2 | 53 ± 2 | loss of hydrogen fluoride |
| FC1CC=CCS1.S | 310 ± 2 | 96 ± 2 | loss of hydrogen sulfide |
| FC1CCC=CS1.S | 317 ± 2 | 95 ± 2 | loss of hydrogen sulfide |
| C=C(S)CCC(F)S | 347 ± 9 | 87 ± 2 |  |
| CCC(F)SCC=S | 348 ± 2 | 89 ± 2 |  |
| FC1CCC(=S)CS1.[H][H] | 360 ± 2 | 137 ± 2 | loss of hydrogen |
| F[C@H]1C[C@@H](CS)CS1 | 386 ± 3 | 18 ± 2 |  |
| FC[C@@H]1C[C@@H](S)CS1 | 425 ± 3 | 20 ± 2 |  |
| CSC(F)CCC=S | 426 ± 3 | 92 ± 2 |  |

---

Reactions of C#COCC(C)CS

| product | barrier (kJ/mol) | reaction energy (kJ/mol) | kind |
|---|---|---|---|
| C=C(C)CS.C=C=O | 144 ± 2 | -78 ± 2 | loss of ketene |
| CC1CO[C]CSC1 | 173 ± 2 | 35 ± 2 |  |
| CC(CS)CC=C=O | 272 ± 2 | -162 ± 2 | [1,3] shift of a group |
| C#COCC(=C)C.S | 319 ± 2 | 86 ± 2 | loss of hydrogen sulfide |
| C#COC/C(C)=C/S.[H][H] | 362 ± 9 | 145 ± 2 | loss of hydrogen |

---

Reactions of C=C(CCC)C(C)S

| product | barrier (kJ/mol) | reaction energy (kJ/mol) | kind |
|---|---|---|---|
| CCC[C@]1(C)S[C@H]1C | 212 ± 2 | -28 ± 2 |  |
| CCC[C@H]1CS[C@@H]1C | 260 ± 9 | -12 ± 2 |  |
| CCC[C@]1(C)C[C@H]1S | 342 ± 2 | 25 ± 2 |  |

---

Reactions of C=CCSC(=C)NC

| product | barrier (kJ/mol) | reaction energy (kJ/mol) | kind |
|---|---|---|---|
| C=CCCC(=S)NC | 86 ± 2 | -85 ± 2 | [3,3] sigmatropic shift |
| C=C1SCC(C)N1C | 230 ± 2 | -84 ± 2 |  |
| C=CCS/C(C)=N\C | 240 ± 2 | -27 ± 2 | [1,3] hydrogen shift |

---

Reactions of CNC(C)NN1NO1

| product | barrier (kJ/mol) | reaction energy (kJ/mol) | kind |
|---|---|---|---|
| CNC(C)N/N=[NH+]/[O-] | 31 ± 9 | -163 ± 2 | ring opening |
| CNC(C)N/N=[NH+]\[O-] | 42 ± 9 | -207 ± 2 | ring opening |
| CNC(C)N[N+](=N)[O-] | 146 ± 9 | -199 ± 2 | ring opening |

---

Reactions of N/C=C/C=C=O.NC/C=C\[SiH3]

| product | barrier (kJ/mol) | reaction energy (kJ/mol) | kind |
|---|---|---|---|
| NC[C@H]1C(=O)C=C[C@@H](N)[C@H]1[SiH3] | 82 ± 3 | -204 ± 3 | [4+2] cycloaddition |
| NC/C=C\[SiH2]C(N)/C=C\C=O | 112 ± 3 | -107 ± 3 | addition |
| N/C=C/C=C\O[SiH2]/C=C\CN | 123 ± 3 | -203 ± 3 | addition |
| N=C[C@H](C=C=O)[C@H](CN)C[SiH3] | 142 ± 3 | -100 ± 3 | addition |

---

Reactions of CC[Si@H](C)[C@](C)(O)C=O

| product | barrier (kJ/mol) | reaction energy (kJ/mol) | kind |
|---|---|---|---|
| CC[Si](C)(CO)C(C)=O | 234 ± 3 | 0 ± 3 |  |
| CC(O)=C=O.CC[SiH2]C | 240 ± 3 | 175 ± 3 |  |
| CC[Si@](C)(O)[C@H](C)C=O | 264 ± 3 | -184 ± 3 |  |
| C=O.CC/[Si](C)=C(/C)O | 270 ± 3 | 235 ± 3 | loss of formaldehyde |
| CC[SiH](C)C(C)=O.[C-]#[O+].[H][H] | 280 ± 3 | 123 ± 3 |  |
| CC[SiH](C)C(C)=C=O.O | 346 ± 3 | 21 ± 3 | loss of water |

---

Reactions of O=CC#CN(CF)N1CSC1

| product | barrier (kJ/mol) | reaction energy (kJ/mol) | kind |
|---|---|---|---|
| O=CC1=[C-]N(CF)N2C[S+]1C2 | 120 ± 3 | 79 ± 3 | ring closure (ring of 6) |
| C1=NCS1.O=CC=C=NCF | 136 ± 3 | -103 ± 3 |  |
| O=C=C[C]N(CF)N1CSC1 | 232 ± 3 | 29 ± 3 | [1,2] hydrogen shift |
| C#CC(=O)N(CF)N1CSC1 | 300 ± 3 | -64 ± 3 | [1,3] shift of a group |
| OC=C=C1C(F)N1N1CSC1 | 311 ± 4 | 112 ± 3 |  |

---

Reactions of OC1CCC(O)(O)C1(F)F

| product | barrier (kJ/mol) | reaction energy (kJ/mol) | kind |
|---|---|---|---|
| O.O=C1CCC(O)C1(F)F | 194 ± 3 | 42 ± 3 | loss of water |
| F.OC1=C(F)C(O)(O)CC1 | 282 ± 3 | 69 ± 3 | loss of hydrogen fluoride |
| O.OC1=CCC(O)C1(F)F | 297 ± 3 | 67 ± 3 | loss of water |
| O[C@H]1CC[C@@](O)(F)[C@@]1(O)F | 323 ± 3 | -17 ± 3 |  |
| CCC(O)C(F)(F)C(=O)O | 331 ± 3 | -20 ± 3 |  |
| CCC(O)(O)C(F)(F)C=O | 373 ± 3 | 42 ± 3 |  |

---

Reactions of C=C=C/C=C/N.CC1CNCS1

| product | barrier (kJ/mol) | reaction energy (kJ/mol) | kind |
|---|---|---|---|
| C=C/C=C\[C@H](N)C[C@H]1CNCS1 | 204 ± 4 | -121 ± 4 | addition |
| C=C(/C=C\CN)[C@H]1NC[C@@H](C)S1 | 235 ± 4 | -129 ± 4 | addition |
| C=C(/C=C\CN)C1(C)CNCS1 | 243 ± 9 | -108 ± 4 | addition |